[R]C=C=O with hydrogen fluoride: computed barriers for 8 substituents R (gas phase, no zero-point energy; reactants and products apart; closed-shell steps only; lowest routes found)

R = 4-methoxyphenyl: COc1ccc(C=C=O)cc1.F → COc1ccc(CF)cc1.[C-]#[O+]

| R | barrier (kcal/mol) | reaction energy (kcal/mol) |
|---|---|---|
| fluoromethyl | 53.4 ± 0.4 | -9.9 ± 0.4 |
| 4-chlorophenyl | 61.6 ± 0.8 | -7.2 ± 0.8 |
| cyclobutyl | 56.5 ± 0.6 | -10.8 ± 0.6 |
| methoxy | 47.7 ± 0.5 | -29.4 ± 0.4 |
| chloro | 60.7 ± 0.4 | -18.6 ± 0.3 |
| oxiranyl | 52.6 ± 0.5 | -10.1 ± 0.5 |
| H | 59.2 ± 0.4 | -7.7 ± 0.3 |
| 4-methoxyphenyl | 60.3 ± 0.8 | -8.3 ± 0.8 |